Computed activation energies (gas phase, no zero-point energy; closed-shell steps only; machine-learned potential)

Start: C=CCCC(Cl)NC(C)=O
* C=CCC/C=N/C(C)=O.Cl, barrier 135 ± 3 kJ/mol  (loss of hydrogen chloride)
* C=CCCC(Cl)/N=C(\C)O, barrier 191 ± 3 kJ/mol  ([1,3] hydrogen shift)
* CC1=N[C@@H](Cl)CC[C@@H](C)O1, barrier 244 ± 3 kJ/mol
* C=C(Cl)NC(C)=O.C=CC, barrier 263 ± 3 kJ/mol  (loss of propene)
* C/C=C/CC(Cl)NC(C)=O, barrier 305 ± 3 kJ/mol
* C=C=O.C=CCCC(N)Cl, barrier 328 ± 3 kJ/mol  (loss of ketene)
* C=C.C=CC(Cl)NC(C)=O, barrier 331 ± 3 kJ/mol  (loss of ethylene)
* C.C=CCCC(Cl)N=C=O, barrier 360 ± 3 kJ/mol  (loss of methane)

Start: C[C@@H](N)[C@](C)(N)C(C)(C)C
* C.CC(N)C(=N)C(C)(C)C, barrier 343 ± 9 kJ/mol  (loss of methane)
* CC(=N)C(C)N.CC(C)C, barrier 388 ± 3 kJ/mol
* CC(N)C(C)(C)C.CC=N, barrier 394 ± 3 kJ/mol
* C/C(N)=C(\C)N.CC(C)C, barrier 400 ± 9 kJ/mol
* C[C-](N)C(C)[NH2+]C(C)(C)C, barrier 416 ± 9 kJ/mol  ([1,3] shift of a group)
* C[C@@H](N)[C@H](CN)C(C)(C)C, barrier 494 ± 3 kJ/mol

Start: CC(C)C(Cl)CCC(N)=O
* CC(C)C(Cl)CCC(=N)O, barrier 199 ± 3 kJ/mol  ([1,3] hydrogen shift)
* CC(C)=CCCC(N)=O.Cl, barrier 220 ± 3 kJ/mol  (loss of hydrogen chloride)
* CC(C)C(Cl)C/C=C(/N)O, barrier 291 ± 3 kJ/mol  ([1,3] hydrogen shift)
* CC(C)C(Cl)CC=C=O.N, barrier 327 ± 3 kJ/mol  (loss of ammonia)
* CCC(Cl)C(C)C.N=C=O, barrier 364 ± 3 kJ/mol  (loss of isocyanic acid)
* CC1(C)O[C@@H](N)CC[C@@H]1Cl, barrier 446 ± 9 kJ/mol

Start: CCC(Cl)CC#N
* CC/C=C\C#N.Cl, barrier 240 ± 2 kJ/mol  (loss of hydrogen chloride)
* CC/C=C/C#N.Cl, barrier 245 ± 2 kJ/mol  (loss of hydrogen chloride)
* C/C=C/CC#N.Cl, barrier 252 ± 2 kJ/mol  (loss of hydrogen chloride)
* C/C=C\CC#N.Cl, barrier 259 ± 2 kJ/mol  (loss of hydrogen chloride)
* C/C=C/Cl.C=C=N, barrier 314 ± 2 kJ/mol
* CCC(C#N)CCl, barrier 348 ± 2 kJ/mol
* CC[C@@H](Cl)[C@@H]1C=N1, barrier 381 ± 9 kJ/mol
* CCC(Cl)C=C=N, barrier 388 ± 2 kJ/mol
* N=C1CCC(Cl)C1, barrier 406 ± 2 kJ/mol
* C/C=C\Cl.CC#N, barrier 474 ± 2 kJ/mol